Isomers by computed energy, kJ/mol (gas phase, electronic energies; best shapes found; machine-learned potential, ±1.5 kJ/mol)

| isomer | energy |
|---|---|
| CC(=O)C1=CCC=CC1 | 0 |
| CC(=O)C1=CC[C@H]2C[C@@H]12 | 51 |
| CC(=O)[C@H]1C=C[C@H]2C[C@H]21 | 68 |
| C/C(O)=C1/C=C[C@H]2C[C@@H]12 | 90 |

| isomer | energy |
|---|---|
| CC1CC(Cl)=CN1 | 0 |
| CC(C)(N)C#CCl | 131 |
| CC(N)CC#CCl | 133 |